Partners for c1csc(C2CS2)c1: lowest computed barriers found (gas phase, electronic energies; relative to the pair in contact; products in contact; ±0.6 kcal/mol)

- fluoride → FCC([S-])c1cccs1 (barrier 5 kcal/mol, reaction energy -17 kcal/mol)
- methanethiolate → CSCC([S-])c1cccs1 (barrier 7 kcal/mol, reaction energy -20 kcal/mol)
- acetaldehyde enolate → C=COCC([S-])c1cccs1 (barrier 11 kcal/mol, reaction energy -13 kcal/mol)
- borohydride → B.CC([S-])c1cccs1 (barrier 15 kcal/mol, reaction energy -4 kcal/mol)
- chloride → [S-]C/C=C1\SC=CC1Cl (barrier 32 kcal/mol, reaction energy 31 kcal/mol)